Ring closure (ring of 5), calculated (electronic energies, gas phase; ±0.5 kcal/mol)

barrier, reaction energy in kcal/mol
O=CC(Cl)CC[O-] | [O-][C@@H]1OCC[C@@H]1Cl | 2.3 | -10.2
CC#CC(Cl)CC[O-] | C/[C-]=C1\OCCC1Cl | 12.3 | 0.7
C#CCC(C)(N)[O-] | CC1(N)C[C-]=CO1 | 18.7 | 4.7
CS(=O)(=O)C(Cl)CC[O-] | CS1(=O)([O-])OCCC1Cl | 19.6 | 16.4
C=CCC(C)(N)[O-] | CC1(N)C[CH-]CO1 | 25.7 | 24.2
CC/C(C)=C(/C=O)CCN | CCC1(C)[NH2+]CC/C1=C/[O-] | 32.9 | 30.7